Calculated barriers (gas phase, electronic energies; closed-shell steps only; machine-learned potential)

**CCCOC(=N)C(N)N**
→ CCCOC(=N)C=N.N: barrier 243 ± 3 kJ/mol  (loss of ammonia)
→ CCCO.N#CC(N)N: barrier 284 ± 3 kJ/mol
→ CCC=O.N=CC(N)N: barrier 356 ± 3 kJ/mol
→ CCCO.N=C1NC1N: barrier 357 ± 3 kJ/mol
→ CCCO.N=C=C(N)N: barrier 382 ± 3 kJ/mol
→ CCCOC=N.N=CN: barrier 412 ± 9 kJ/mol